[1,5] hydrogen shift, calculated (gas phase, no zero-point energy; closed-shell steps only)

(barrier, reaction energy; kcal/mol)
- C=C(C)/C(O)=C(/C=O)OC → C=C(C)C(=O)/C(=C\O)OC: 4.5 ± 0.4, 0.3 ± 0.4
- CO/C(C=S)=C(/N)CS → CO/C(=C/S)C(=N)CS: 10.5 ± 0.6, 6.9 ± 0.6
- C/N=C(N=N)/C(C)=N/CF → C=NC(=N\N)/C(C)=N/CF: 26.1 ± 0.7, -10.7 ± 0.7
- FC#C/N=C1/[C@H]2N[Si@@H]12 → FC=C=NC1=[Si]2NC12: 26.8 ± 0.9, -42.0 ± 0.6
- C/C=C1/C(=N)CCC1=C=S → C=CC1=C(C=S)CCC1=N: 28.6 ± 0.7, -7.8 ± 0.7
- C=C(C)/C(=N\N)N[SiH3] → CC(C)=C(N=N)N[SiH3]: 32.5 ± 0.6, 4.4 ± 0.6
- C#C/C(=N/CC)C(=C)N → C#CC(/N=C\C)=C(/C)N: 33.9 ± 0.6, -9.9 ± 0.6
- C=CC1=C(C=N)[C@H]2O[C@@H]12 → C/C=C1\C(=C=N)[C@H]2O[C@@H]12: 41.7 ± 0.6, -0.1 ± 0.6
- C=C1NC(=N)/C1=C/C → C=CC1=C(C)NC1=N: 46.6 ± 0.6, 5.3 ± 0.6
- CC1=CC(CN)=NCC1C → C[C@H]1C=C(CN)N=C[C@H]1C: 46.9 ± 0.7, 5.2 ± 0.7
- C=CN(C(C)=N)C(=N)N → C=CN(C(=N)[NH-])C(C)=[NH2+]: 49.4 ± 0.6, 27.9 ± 0.6
- C=C=C(C=O)C(C)=C=O → C#C/C(C=O)=C(/C)C=O: 51.0 ± 0.4, 5.0 ± 0.4
- CC1=CC(CN)=NCC1C → CC1=C(C)CNC(CN)=C1: 51.5 ± 0.7, 2.2 ± 0.7
- C=C(N=C=CCCl)OC → CO/C(C)=N/C#CCCl: 54.5 ± 0.6, -3.9 ± 0.6
- C=C(C#CNC)OC=O → CN=C=C=C(C)OC=O: 63.2 ± 0.6, -3.0 ± 0.6
- C=C=C1N=CCO1 → C=Cc1ncco1: 64.2 ± 0.5, -38.8 ± 0.5
- CC1=CC(CN)=NCC1C → C=C1C=C(CN)NCC1C: 73.4 ± 0.7, 2.7 ± 0.7
- CC=C=N/C=C/C → C=C/C=N/C=C/C: 86.1 ± 0.5, -10.6 ± 0.5
- Cc1nc(N=O)c(N)o1 → CC1N=C(N=O)C(=N)O1: 109.6 ± 2.1, 21.9 ± 2.1